[R]CCOC=O (loss of carbon dioxide): calculated barriers against R (gas phase, no zero-point energy; products apart; closed-shell steps only; lowest routes found; ±1.8 kJ/mol)

R = propynyl: CC#CCCOC=O → CC#CCC.O=C=O

| R | barrier relative to R = H (kJ/mol) | reaction energy (kJ/mol) |
|---|---|---|
| dimethylphosphino | -11 | -79 |
| 2-hydroxyethyl | -6 | -81 |
| tert-butyl | -5 | -81 |
| ethyl | -5 | -80 |
| 4-methylphenyl | -5 | -78 |
| phenyl | -4 | -79 |
| methyl | -4 | -79 |
| acetyl | -4 | -83 |
| isopropenyl | -3 | -81 |
| isopropyl | -2 | -79 |
| methoxy | -1 | -87 |
| H | 0 | -79 |
| vinyl | 0 | -81 |
| dimethylamino | 0 | -81 |
| 4-pyridyl | 1 | -81 |
| 4-(trifluoromethyl)phenyl | 1 | -81 |
| propynyl | 2 | -82 |
| chloromethyl | 2 | -81 |
| carboxy | 3 | -86 |
| carbamoyl | 3 | -82 |
| formyl | 3 | -86 |
| methylthio | 6 | -80 |
| chloro | 10 | -89 |
| 2-oxopropyl | 10 | -78 |
| difluoromethyl | 11 | -85 |
| trifluoromethyl | 12 | -92 |
| trifluoromethoxy | 13 | -92 |
| acetoxy | 13 | -87 |
| phenoxy | 17 | -88 |
| bromo | 20 | -87 |
(R = H: 348 kJ/mol)